Computed activation energies (gas phase, electronic energies; relative to separate molecules; closed-shell steps only; machine-learned potential)

# CCOCC(NC)OC
* CCOC/C=N\C.CO, Ea = 55.6 ± 0.7 kcal/mol
* CCO/C=C/NC.CO, Ea = 60.2 ± 0.6 kcal/mol
* CCOC/C=N/C.CO, Ea = 60.7 ± 0.6 kcal/mol
* CCOCC=O.CNC, Ea = 70.0 ± 0.6 kcal/mol
# COC1=CC1CO
* C=O.COC1=CC1, Ea = 37.9 ± 0.3 kcal/mol
* COC1=C[OH+]C[CH-]1, Ea = 47.3 ± 2.0 kcal/mol
* CO[C@]12C[C@H]1CO2, Ea = 47.3 ± 0.3 kcal/mol
* COC=C=CCO, Ea = 75.2 ± 2.0 kcal/mol
# CC#CCC(C)(N)OC
* CC#CCC(C)=N.CO, Ea = 53.8 ± 0.6 kcal/mol
* CC#C/C=C(\C)OC.N, Ea = 67.8 ± 0.6 kcal/mol
* C=C(N)OC.C=C=CC, Ea = 68.2 ± 0.6 kcal/mol
* C=C(CC#CC)OC.N, Ea = 75.0 ± 0.6 kcal/mol
* C=C=C(C)C.CC(N)=O, Ea = 90.0 ± 0.6 kcal/mol
* C.CC#CCC(=N)OC, Ea = 98.1 ± 0.6 kcal/mol
# CC1(C)CC(N)O1
* C=CN.CC(C)=O, Ea = 44.1 ± 0.5 kcal/mol
* C=C(C)C.NC=O, Ea = 51.8 ± 0.5 kcal/mol
* CC(C)(O)CC=N, Ea = 57.2 ± 0.5 kcal/mol
# CC(C)(C=S)C1(Br)BN1O
* CC(C)(C=S)C1=[N+](O)[BH-]1Br, Ea = 13.1 ± 0.7 kcal/mol
* CC(C)(C=S)C1(Br)[BH-]2[OH+]N21, Ea = 23.9 ± 0.7 kcal/mol
* CC(C)(C=S)/C(Br)=N/BO, Ea = 39.8 ± 0.7 kcal/mol
* C=C(C)C1(Br)BN1O.C=S, Ea = 69.2 ± 0.7 kcal/mol
# SCSC1=CC1.[C]1COC=N1
* SCSC1=C[C@H]1[C@@H]1COC=N1, Ea = 8.5 ± 0.8 kcal/mol